Calculated start, saddle point and product (gas phase, no zero-point energy; ±0.6 kcal/mol)

CC[C@H](C)[C@@H](O)N(C)C → CCC(C)C=O.CNC (loss of dimethylamine)

26
reactant, positions in Å
C 2.53 -1.82 -0.82
C 1.70 -0.56 -1.01
C 0.46 -0.51 -0.13
C -0.52 -1.64 -0.46
C -0.21 0.86 -0.26
O -0.61 1.11 -1.59
N -1.36 1.04 0.61
C -1.81 2.43 0.58
C -1.10 0.66 1.99
H 3.44 -1.79 -1.42
H 1.98 -2.71 -1.12
H 2.82 -1.94 0.22
H 2.32 0.32 -0.79
H 1.40 -0.46 -2.06
H 0.79 -0.62 0.90
H -0.74 -1.65 -1.53
H -1.46 -1.52 0.08
H -0.10 -2.61 -0.20
H 0.55 1.64 -0.06
H -1.41 0.59 -1.72
H -1.97 2.74 -0.45
H -1.07 3.10 1.03
H -2.74 2.52 1.13
H -0.22 1.18 2.41
H -0.94 -0.41 2.08
H -1.96 0.93 2.59

26
transition state, 38.1 kcal/mol above the reactant
C 2.72 -1.63 -0.78
C 1.80 -0.44 -1.00
C 0.51 -0.48 -0.17
C -0.29 -1.74 -0.48
C -0.28 0.79 -0.51
O -1.08 0.72 -1.60
N -1.43 1.10 0.50
C -1.59 2.55 0.64
C -1.52 0.43 1.80
H 3.65 -1.51 -1.32
H 2.26 -2.56 -1.12
H 2.96 -1.75 0.28
H 2.35 0.48 -0.75
H 1.53 -0.37 -2.05
H 0.80 -0.46 0.89
H -0.41 -1.84 -1.56
H -1.30 -1.71 -0.07
H 0.21 -2.63 -0.09
H 0.41 1.65 -0.47
H -1.95 0.77 -0.54
H -1.53 3.00 -0.34
H -0.82 2.96 1.30
H -2.57 2.76 1.07
H -0.72 0.76 2.45
H -1.45 -0.65 1.67
H -2.48 0.67 2.26

26
product, 8.8 kcal/mol relative to the reactant
C 2.92 -1.67 -0.79
C 2.09 -0.53 -1.37
C 0.67 -0.47 -0.80
C -0.20 -1.63 -1.22
C 0.07 0.86 -1.18
O -0.91 1.00 -1.88
N -1.61 1.02 1.18
C -1.83 2.46 1.16
C -1.89 0.44 2.49
H 3.94 -1.66 -1.19
H 2.49 -2.64 -1.02
H 2.99 -1.57 0.29
H 2.60 0.42 -1.18
H 2.03 -0.64 -2.46
H 0.76 -0.43 0.29
H -0.29 -1.67 -2.31
H -1.21 -1.53 -0.81
H 0.21 -2.58 -0.87
H 0.61 1.74 -0.80
H -2.21 0.59 0.49
H -1.71 2.83 0.15
H -1.09 2.94 1.80
H -2.82 2.75 1.53
H -1.15 0.82 3.21
H -1.79 -0.64 2.44
H -2.88 0.69 2.87

Bond lengths, start to saddle to product (Å; atoms in order): C5-N7 1.46, 1.56, 2.91; O6-H20 0.96, 1.37, 2.74; N7-H20 2.38, 1.21, 1.01


C=C(O)C(Cl)(CN)ON → C[C@]1(O)NO[C@]1(Cl)CN

18
reactant, positions in Å
C 0.23 1.91 0.60
C -0.46 1.06 -0.16
O -1.30 1.51 -1.11
C -0.26 -0.44 0.03
Cl -1.60 -1.35 -0.81
C 1.06 -0.94 -0.55
N 1.13 -0.64 -1.97
O -0.23 -0.80 1.37
N -1.42 -0.35 2.03
H 0.13 2.98 0.46
H 0.91 1.54 1.35
H -1.74 0.75 -1.51
H 1.84 -0.38 -0.04
H 1.15 -1.99 -0.29
H 0.60 -1.32 -2.50
H 2.08 -0.68 -2.29
H -1.62 -1.12 2.66
H -1.11 0.43 2.61

18
transition state, 54.4 kcal/mol above the reactant
C 0.09 1.73 0.85
C -0.57 0.87 -0.08
O -1.45 1.34 -0.91
C -0.28 -0.61 0.07
Cl -1.58 -1.52 -0.91
C 1.07 -1.02 -0.51
N 1.16 -0.61 -1.90
O -0.34 -0.93 1.37
N -1.39 -0.05 1.98
H -0.07 2.79 0.68
H 1.13 1.46 1.04
H -1.90 0.57 -1.32
H 1.83 -0.49 0.07
H 1.19 -2.08 -0.31
H 0.63 -1.24 -2.49
H 2.12 -0.64 -2.21
H -1.77 -0.70 2.66
H -0.49 1.29 1.80

18
product, -6.1 kcal/mol relative to the reactant
C 0.17 1.75 0.55
C -0.86 0.68 0.29
O -1.74 1.13 -0.66
C -0.29 -0.75 0.20
Cl -1.37 -1.78 -0.88
C 1.14 -1.06 -0.14
N 1.43 -0.67 -1.51
O -0.62 -0.97 1.54
N -1.49 0.23 1.59
H -0.36 2.67 0.78
H 0.78 1.88 -0.33
H -2.19 0.37 -1.05
H 1.76 -0.47 0.54
H 1.31 -2.12 0.09
H 0.94 -1.27 -2.16
H 2.41 -0.76 -1.70
H -2.41 -0.15 1.35
H 0.78 1.47 1.41

Bond lengths, start to saddle to product (Å; atoms in order): N9-H18 1.02, 1.62, 2.60; C1-H18 2.83, 1.20, 1.09; C2-N9 2.78, 2.40, 1.51